Easiest computed reactions found for C=NCCC(C)=O, by partner (gas phase, electronic energies; relative to separate molecules; closed-shell steps only; machine-learned potential, ±3 kJ/mol)

| partner | products | barrier (kJ/mol) | reaction energy (kJ/mol) |
|---|---|---|---|
| hydrogen chloride | CC(=O)CCNCCl | 27 | -71 |
| hydrogen fluoride | CC(=O)CCNCF | 118 | -57 |
| 1,3-butadiene | C=CC(C)C/N=C/CC(C)=O | 137 | -103 |
| water | C=NCCC(C)(O)O | 163 | -46 |
| ethanol | CCOCNCCC(C)=O | 167 | -61 |
| hydrazine | CC(=O)CCNCNN | 188 | -70 |